Easiest reactions found, calculated (gas phase, electronic energies; products apart; closed-shell steps only; ±0.02 eV)

C=CC(Cl)/N=C/C

| product | reaction energy (eV) | barrier (eV) | kind |
|---|---|---|---|
| C[C@@H]1C[C@@H](Cl)C=N1 | -0.79 | 2.04 |  |
| C/C=C\Cl.CC#N | -0.04 | 2.14 |  |
| C=CN1[C@@H](C)[C@@H]1Cl | +0.74 | 3.02 |  |
| C=CNC(Cl)C=C | +0.19 | 3.07 | [1,3] hydrogen shift |
| C=CN1[C@H](C)[C@@H]1Cl | +0.70 | 3.13 |  |
| C#C.CC/N=C\Cl | +1.70 | 3.15 | loss of acetylene |

B[C@@H](C#C)[C@@H](C)[SiH3]

| product | reaction energy (eV) | barrier (eV) | kind |
|---|---|---|---|
| BC1=CC(C)[SiH2]C1 | -1.86 | 1.75 |  |

CC/C(C)=N/C#CON

| product | reaction energy (eV) | barrier (eV) | kind |
|---|---|---|---|
| C=C(CC)N=C=CON | -0.35 | 2.02 | [1,5] hydrogen shift |
| C/C=C(\C)NC#CON | +0.31 | 2.96 | [1,3] hydrogen shift |

CC1=C(O)[C@@H](P)O[C@H](C)CC1

| product | reaction energy (eV) | barrier (eV) | kind |
|---|---|---|---|
| C/C(CCC(C)O)=C(\O)C=P | +0.01 | 2.02 |  |
| CC(=C=O)CCC(C)OCP | +0.53 | 3.98 |  |